Computed reactant, transition state and product (gas phase, no zero-point energy; machine-learned potential, ±3 kJ/mol)

C=C(COC)C1=C(O)C(O)P1 → C=C(COC)C(=P)/C(O)=C/O (ring opening)

22
reactant, positions in Å
C -1.501 -1.418 1.646
C -0.841 -0.759 0.682
C -0.923 -1.245 -0.736
O 0.382 -1.437 -1.278
C 0.320 -1.978 -2.586
C -0.122 0.475 0.962
C 0.802 1.192 0.277
O 1.410 1.018 -0.901
C 1.176 2.297 1.213
O 0.855 3.569 0.705
P -0.003 1.491 2.485
H -2.035 -2.332 1.432
H -1.512 -1.053 2.664
H -1.470 -2.191 -0.770
H -1.457 -0.513 -1.354
H 1.338 -2.049 -2.955
H -0.265 -1.334 -3.248
H -0.130 -2.973 -2.566
H 1.155 0.130 -1.220
H 2.221 2.244 1.528
H 1.190 4.230 1.315
H -1.091 2.374 2.259

22
transition state, 115 kJ/mol above the reactant
C -1.341 -1.572 1.732
C -0.834 -0.787 0.770
C -0.885 -1.294 -0.645
O 0.407 -1.295 -1.245
C 0.375 -1.880 -2.536
C -0.336 0.569 1.057
C 0.502 1.357 0.272
O 0.665 1.352 -1.077
C 1.232 2.301 1.018
O 1.642 3.438 0.419
P -0.698 1.458 2.552
H -1.674 -2.576 1.509
H -1.445 -1.224 2.751
H -1.284 -2.311 -0.648
H -1.551 -0.661 -1.244
H 1.385 -1.840 -2.931
H -0.300 -1.331 -3.199
H 0.048 -2.919 -2.475
H 0.601 0.419 -1.354
H 1.702 2.019 1.946
H 2.345 3.837 0.936
H -1.058 2.681 1.949

22
product, +41 kJ/mol relative to the reactant
C 0.074 -1.728 1.741
C -0.387 -0.905 0.798
C -1.112 -1.421 -0.407
O -0.425 -0.980 -1.569
C -1.184 -1.163 -2.747
C -0.245 0.581 0.912
C 1.004 1.156 0.427
O 1.628 0.600 -0.646
C 1.605 2.170 1.080
O 2.770 2.701 0.618
P -1.563 1.413 1.575
H -0.041 -2.800 1.649
H 0.567 -1.344 2.622
H -1.164 -2.513 -0.393
H -2.132 -1.018 -0.419
H -0.578 -0.819 -3.579
H -2.109 -0.585 -2.704
H -1.429 -2.219 -2.891
H 0.990 0.045 -1.121
H 1.184 2.563 1.993
H 3.128 3.285 1.287
H -1.084 2.725 1.332

Bond lengths, start to saddle to product (Å; atoms in order): C9-P11 1.91, 2.61, 3.29